Calculated reactions (gas phase, electronic energies; from a machine-learned potential, ±0.8 kcal/mol)

Reactant: N#CCOC(=O)COS(=O)(=O)O
Product: N#CCOC1(O)COS(=O)(=O)O1
Barrier: 23 kcal/mol

Reactant: N#CCOC(=O)COS(=O)(=O)O
Product: N#CCOC(=O)CO.O=S(=O)=O
Barrier: 40 kcal/mol

Reactant: N#CCOC(=O)COS(=O)(=O)O
Product: N#CCO.O=C1COS(=O)(=O)O1
Barrier: 43 kcal/mol

Reactant: N#CCOC(=O)COS(=O)(=O)O
Product: N#CCO.O=C=COS(=O)(=O)O
Barrier: 83 kcal/mol

Reactant: N#CCOC(=O)COS(=O)(=O)O
Product: N=C1CO/C(=C\OS(=O)(=O)O)O1
Barrier: 92 kcal/mol